Calculated reactions (gas phase, electronic energies; relative to separate molecules; from a machine-learned potential)

reaction, barrier (kJ/mol)
FCN=C=S.NN>>NN/C(S)=N\CF  118 ± 2
FCN=C=S.NN>>F.NNCN=C=S  235 ± 2
CN=C=S.[N-]=[N+]=N>>C/N=c1\[nH]nns1  108 ± 2
CN=C=S.[N-]=[N+]=N>>Cn1nn[nH]c1=S  108 ± 3
CN=C=S.[N-]=[N+]=N>>CNC(=S)N=[N+]=[N-]  124 ± 2
CN=C=S.[N-]=[N+]=N>>C/N=C(/S)N=[N+]=[N-]  135 ± 2
CN=C=S.[N-]=[N+]=N>>C/N=c1\nn[nH]s1  144 ± 2
CN=C=S.[N-]=[N+]=N>>C/N=C/SN=[N+]=[N-]  207 ± 2
S=C=NCc1ccccc1.[N-]=[N+]=N>>S=C=NCC1=C[C@@H]2N=NN[C@@H]2C=C1  151 ± 4
S=C=NCc1ccccc1.[N-]=[N+]=N>>N#CS.[N-]=[N+]=NCc1ccccc1  200 ± 4
Br.OCN=C=S>>OC/N=C(/S)Br  74 ± 2
Br.N#CCN=C=S>>N#CC/N=C(/S)Br  96 ± 2
Br.N#CCN=C=S>>N=C(Br)CN=C=S  142 ± 2
Br.N#CCN=C=S>>N#CCBr.N=C=S  204 ± 2
Br.CC(=O)OCN=C=S>>CC(=O)OCNC(=S)Br  90 ± 3
Br.CC(=O)OCN=C=S>>CC(O)(Br)OCN=C=S  91 ± 3
Br.CC(=O)OCN=C=S>>CC(=O)OC/N=C(/S)Br  98 ± 3
Br.CC(=O)OCN=C=S>>CC(=O)Br.OCN=C=S  120 ± 3
Br.CC(=O)OCN=C=S>>CC1(Br)OCN=C(S)O1  133 ± 3